[1,3] shift of a group, calculated barrier and reaction energy (gas phase, electronic energies; closed-shell steps only)

(barrier, reaction energy; kcal/mol)
CCC#CSOBr → CCC(=C=S)OBr: 44.6 ± 0.7, -16.4 ± 0.5
CC1(CF)SCC=C1F → C/C(CF)=C(\F)C1CS1: 64.2 ± 2.1, +15.0 ± 0.6
CC(C)C(=C=O)C(C)C → CC(C)C#COC(C)C: 97.2 ± 0.4, +34.2 ± 0.4
CO/C(=C(/C)O)C(C)N → CC(N)C(=O)C(C)(C)O: 73.4 ± 0.7, -25.5 ± 0.6
[N-]=[N+]=CCl → C#[N+][N-]Cl: 68.5 ± 0.3, +39.8 ± 0.3
CC(=N)C(=O)[SiH2]O → CC(=C=O)N[SiH2]O: 37.9 ± 2.1, -5.0 ± 0.5
C/C=C(\CN)C(O)O → C=C(C(C)N)C(O)O: 76.7 ± 2.1, +0.5 ± 0.6
O=C=C1OCNCS1 → O=C1CNCSC1=O: 49.7 ± 0.6, -27.1 ± 0.6
C=C(CC)N[SiH3] → CCC(=N)C[SiH3]: 36.3 ± 0.4, +9.0 ± 0.4
O=C1CC2=NOC12[SiH3] → O=C1CC2=C([SiH3])ON12: 24.6 ± 0.6, -3.0 ± 0.6